Lowest calculated barriers found (gas phase, no zero-point energy; reactants and products apart; closed-shell steps only)

reaction, barrier, reaction energy (eV)
C/N=C(/N)S.C=CC1CN=N1 -> C[C@@H]([C@@H]1CN=N1)N(C)C(N)=S | 1.12 ± 0.03 | -1.48 ± 0.03
C/C=C(\C)C(=C(O)O)C(C)F -> C/C=C(C)/C(=C\C)C(=O)O.F | 0.72 ± 0.03 | -0.41 ± 0.03
C/C=C(\C)C(=C(O)O)C(C)F -> C/C=C(C(=O)O)/C(C)=C/C.F | 0.88 ± 0.03 | -0.31 ± 0.03
CCO[C@@H](CC)[C@H](C)CC -> CC=O.CCCC(C)CC | 3.90 ± 0.09 | 0.24 ± 0.02
CCO[C@@H](CC)[C@H](C)CC -> C/C=C\OCC.CCCC | 4.99 ± 0.02 | 0.95 ± 0.02